Isomers, calculated energies in kcal/mol (gas phase, no zero-point energy; best shapes found)

| isomer | energy |
|---|---|
| CC[Si@](C)(O)[C@H](C)N | 0.0 |
| CC(CO)[Si](C)(C)N | 9.2 ± 0.6 |
| CC(N)[Si](C)(C)CO | 35.4 ± 0.6 |

| isomer | energy |
|---|---|
| CCC(=O)[C@H](C)[C@H](C)[C@H](C)S | 0.0 |
| C/C=C/[C@](C)(O)[C@H](C)[C@H](C)S | 12.8 ± 0.8 |
| CC[C@@H](O)/C(C)=C(\C)[C@H](C)S | 13.6 ± 0.8 |
| C=C([C@H](C)[C@H](C)S)[C@H](O)CC | 15.1 ± 0.8 |
| CC[C@H]1O[C@]1(C)[C@H](C)[C@H](C)S | 19.6 ± 0.8 |
| CC/C=[O+]\[C-](C)[C@H](C)[C@H](C)S | 68.3 ± 0.8 |

| isomer | energy |
|---|---|
| CC(O)C(=S)Br | 0.0 |
| C[C@]1(Br)S[C@H]1O | 1.3 ± 0.4 |
| OCCC(=S)Br | 4.2 ± 0.4 |
| O[C@H]1C[C@@]1(S)Br | 17.3 ± 0.4 |

| isomer | energy |
|---|---|
| CNC(C)(C)C1COC1=S | 0.0 |
| CNC(C)(C)C(=C=S)CO | 9.3 ± 0.7 |
| C=[NH+]C(C)(C)/C(=C/[S-])CO | 30.9 ± 0.7 |

| isomer | energy |
|---|---|
| C[C@H]1CCC(=O)[C@@H]1CO | 0.0 |
| CC[C@H](C)[C@@H]1COC1=O | 7.4 ± 0.4 |
| CC[C@H](C)[C@H]1COC1=O | 7.9 ± 0.4 |
| CC1CCC(O)=C1CO | 13.3 ± 0.4 |
| CCC(C)C(=C=O)CO | 24.9 ± 0.4 |

| isomer | energy |
|---|---|
| Cc1onc(N=S)c1Br | 0.0 |
| C=C1[S+]=NC([N-]O)=C1Br | 18.7 ± 2.2 |
| C=C/C(Br)=C(\N=O)N=S | 40.7 ± 2.1 |
| C=C=C(Br)/C(N=S)=N\O | 43.8 ± 2.1 |